Ring opening, calculated reaction energy and barrier (electronic energies, gas phase)

(reaction energy, barrier; kJ/mol)
OCC12C=CC=C1C2>>C=C1C=CC=C1CO  -182 ± 1  7 ± 1
CNN1C(=S)C1N>>CN/N=C(\[S-])C=[NH2+]  -140 ± 2  10 ± 2
[c-]1nsc[nH+]1>>[C-]#[N+]SC=N  6 ± 2  51 ± 2
N#CC1=C2O[C@@H]1[C@@H](F)S2>>N#CC1=CC(F)SC1=O  -437 ± 3  60 ± 3
FC1=CNO1>>N=CC(=O)F  -318 ± 1  61 ± 1
OC1=NC2=NCC1C2>>C=NC1=NC(O)=CC1  -247 ± 2  87 ± 2
C1=CC2CC=C2NN=1>>C=CC1=CC=C=NN1  -93 ± 2  98 ± 3
O=C(C#CF)N1NCS1>>O=C(C#CF)/N=[NH+]/C[S-]  21 ± 3  99 ± 9
CC1=C[C@@]2(Cl)C[C@@H]12>>CC1=CCC(Cl)=C1  -198 ± 2  101 ± 9
O[C@@]1(Br)C[C@@H]2CC=C21>>C=CC1=CCC1(O)Br  -138 ± 2  109 ± 2
CC1=CCC=C=C1N>>C#C/C(N)=C(/C)C=C  -28 ± 2  116 ± 3
C[C@@H]1C=C[C@H]1C#N>>C/C=C/C=C/C#N  -59 ± 2  126 ± 2
CC1CC(O)=C1Cl>>C=C(O)/C(Cl)=C/C  -27 ± 2  145 ± 2
CSC1=NC1(C)CCl>>CS[C]/N=C(\C)CCl  36 ± 2  163 ± 2
COC1=C(C)N(C)C1>>C=C(OC)/C(C)=N\C  -75 ± 2  172 ± 2